[1,2] shift of a group, calculated (gas phase, electronic energies; closed-shell steps only; from a machine-learned potential)

reaction energy, barrier in kcal/mol
NC[S-] → [CH2-]SN: 39 ± 1, 58 ± 1
CSC[S-] → [CH2-]SSC: 20 ± 1, 31 ± 1
C=C1CCC12SCCS2 → C=C1CC[C-]1[S+]1CCS1: 42 ± 1, 57 ± 2
CC(C)(C)C[S-] → [CH2-]SC(C)(C)C: 40 ± 1, 76 ± 2
Cc1ccc(C[S-])cc1 → [CH2-]Sc1ccc(C)cc1: 43 ± 1, 63 ± 1
FC[S-] → [CH2-]SF: 21 ± 1, 32 ± 1
FCC1(Cl)[O+]=C[BH-](Cl)[SiH2]1 → FC[C@]1(Cl)O[C@H](BCl)[SiH2]1: -11 ± 1, 11 ± 1
CP(C)C[S-] → [CH2-]SP(C)C: 27 ± 1, 46 ± 1
FC(F)(F)c1ccc(C[S-])cc1 → [CH2-]Sc1ccc(C(F)(F)F)cc1: 43 ± 1, 55 ± 1
C[C@H]1C=CC[C@]1(Br)N=O → CC1C=CC/C1=[N+](\[O-])Br: 8 ± 1, 38 ± 2
CN(C[N+](=O)[O-])[N+](=O)[O-] → CN(CON=O)[N+](=O)[O-]: 0 ± 1, 54 ± 1
C=C(C)C[S-] → C=C(C)S[CH2-]: 40 ± 1, 62 ± 1